Calculated reaction energies (gas phase, no zero-point energy; relative to separate molecules; products apart, ions in contact; closed-shell steps only; machine-learned potential)

product, reaction energy (kJ/mol)

**CN(C)/C=C/CC=O**
C[N+](C)=C/C=C\C[O-]	184 ± 2
CN(C)C1CC=CO1	-12 ± 2
CN(C)C/C=C/C=O	13 ± 2
C#CN(C)C.C=CO	212 ± 2
**C=[N+]=[N-].COCOCS(C)(=O)=O**
C=O.COCOCS(C)=O.N#N	-149 ± 4
C=NN(COCOC)S(C)(=O)=O	-68 ± 4
**O=CC/C=C\[N+](=O)[O-]**
O=C/C=C/C=[N+](/[O-])O	14 ± 2
O=CC/C=C\ON=O	-3 ± 2
**CC(S)(CN)OC(=N)N**
CC(=S)CN.NC(N)=O	-10 ± 3
CC(O)(S)CN.N=C=N	83 ± 3
CC(S)(CN)OC#N.N	106 ± 3
**COCOCS(C)(=O)=O**
C=S(=O)(O)COCOC	208 ± 3
COCOC=S(C)(=O)O	224 ± 3
COC.CS(=O)(=O)C=O	83 ± 3
COC1OCS1(C)(=O)O	234 ± 3
C=O.COCS(C)(=O)=O	71 ± 3
C=O.C=O.COS(C)=O	165 ± 3
CCS(=O)(=O)OCOC	-58 ± 3
**CC(=O)COCOC[N+](=O)[O-]**
CC(=O)COCOCON=O	2 ± 3
C=O.CC(=O)COCON=O	65 ± 3
CC(=O)COCO/C=[N+](\[O-])O	73 ± 3
O=NO.[CH]OCOCC(C)=O	308 ± 3
CC(=O)C[O-].O=[N+]1COCO1	318 ± 9
**O=CC/C=C\Br**
BrC1CC=CO1	-17 ± 2
O/C=C/C=C\Br	12 ± 2
O=C[C@@H]1C[C@H]1Br	20 ± 2
**CCC1=NN(CC)C1[SiH3]**
CC/N=N/C(=C\[SiH3])CC	-39 ± 3
CC/N=C\[SiH3].CCC#N	-59 ± 3
C=C.CC[C@@H]1N=N[C@H]1[SiH3]	114 ± 3